Isomers by computed energy, kJ/mol (electronic energies, gas phase; best shapes found)

C/N=C1\OC(C)(C)C1=S < CC(=O)CC(S)C1=NC1 < CC1(C)OC2(CN2)C1=S < CC(C)(O)C(=S)C1=NC1 < CC(C)(O)/C(S)=C1C=N/1 < CC(C)(O)C1=[S+][CH-]C1=N
0, 49 ± 3, 79 ± 3, 84 ± 3, 145 ± 3, 174 ± 9

---

CC1=CC(=S)NCO1 < CC1=CC(S)=NCO1 < C=NC(=S)CC(C)=O < C=C1C=C(S)NCO1 < CC1=C=C(S)NCO1
0, 38 ± 2, 67 ± 2, 74 ± 2, 242 ± 2

---

CCC1=NC(OC)CC1 < C=C(/N=C(\C)CC)OC < CC/C(C)=N/C=C\OC < COC(C)N=C1CCC1 < C=C(CC)N1CC1OC < C=C(CC)[NH+]1[CH-]C1OC < C=C([CH-]C)[NH+]1CC1OC
0, 70 ± 3, 94 ± 3, 107 ± 3, 166 ± 3, 370 ± 3, 425 ± 3

---

CCCN1CC=CCC1 < C=CCCC/N=C/CC < C=CCCC/N=C\CC < C=C/C=C\CNCCC < CCC[NH+]1CC=C[CH-]C1
0, 37 ± 3, 51 ± 3, 64 ± 3, 213 ± 3

---

N[C@@H]1CO[C@H](F)C1 < NC(/C=C/F)CO < N[C@@H]1CO[C@@H]1CF < [NH3+][C@@H]1[CH-]O[C@@H]1CF
0, 76 ± 2, 113 ± 2, 426 ± 2

---

O=C(/C=C/F)CCl < O=C/C(=C/F)CCl < F[C@@H]1[C@@H]2O[C@]12CCl
0, 5 ± 2, 241 ± 2

---

C/C(N)=C/C(CO)=P/S < C/C(N)=C\C(CO)=P\S < CC(=N)/C=C(/CO)PS < CC(N)=C=C(CO)PS
0, 20 ± 3, 39 ± 3, 94 ± 3

---

C=C(/C=N/S)C(N)=O < N=C1OC/C1=C/NS < NC1=C(/C=N/S)CO1
0, 125 ± 2, 150 ± 2

---

CSC(C)(N)N < CC(C)(N)SN < C[NH2+]C(C)(N)[S-]
0, 17 ± 2, 87 ± 2

---

SCC1CS1 < S/C=C\CS < S=CCCS < C=CC(S)S
0, 13 ± 2, 15 ± 2, 24 ± 2